[R]COS(C)(=O)=O: computed barriers for 7 substituents R (gas phase, no zero-point energy; closed-shell steps only; lowest routes found; from a machine-learned potential)

R = ethyl: CCCOS(C)(=O)=O → CCC1OS1(C)(=O)O

| R | barrier (kcal/mol) | reaction energy (kcal/mol) |
|---|---|---|
| methoxymethyl | 76.7 ± 0.6 | 65.0 ± 1.0 |
| amino | 70.6 ± 0.5 | 60.6 ± 1.5 |
| chloromethyl | 75.9 ± 0.6 | 66.6 ± 1.3 |
| ethyl | 81.0 ± 0.6 | 57.6 ± 0.6 |
| methyl | 81.4 ± 0.5 | 57.9 ± 0.5 |
| methoxy | 74.4 ± 0.6 | 63.3 ± 0.6 |
| carboxy | 68.3 ± 0.6 | 61.1 ± 0.6 |